Isomers, calculated energies in kJ/mol (gas phase, no zero-point energy; best shapes found; ±3 kJ/mol)

C=C=C(SC(=O)NC)C(O)Br < C=C1OC(NC)S/C1=C(\O)Br < CNC(=S)OCC#CC(O)Br < C=C=C(S/C(O)=N\C)C(O)Br
0, 28, 68, 70

CC1=NN(S)CC1(C)S < C=C1NN(S)CC1(C)S < CC(=S)/C(C)=N\N(C)S < CC1=[NH+]N([S-])CC1(C)S
0, 68, 90, 101

CC#CC(C(C)=O)=C(C)C < CC#CC1=C(C)OCC1C < C=C=C=C1[C@@H](C)CO[C@@H]1C < C=CCOC(C)=C=C=CC
0, 6, 82, 152

NC#C/C(=N\N)C(N)F < N=NC(=C=CN)C(N)F < N=N/C(=C/[C]N)C(N)F
0, 50, 110

CC1=C(Cl)CNC1CC=O < C[C@@H]1O[C@]2(Cl)CN=C[C@]12C < C=C1[C@@H]2NC[C@@]1(Cl)O[C@@H]2C < C=COC1(Cl)CNC=C1C
0, 19, 53, 67

CCCNC=O < NC1CCCO1 < CCCOC=N
0, 45, 64